Loss of methylamine, calculated barrier (gas phase, no zero-point energy; closed-shell steps only; ±0.02 eV)

barrier in eV
CNC(C)(CO)NO → C/C(CO)=N/O.CN: 2.27
CNC(C)(N)SC → CN.CSC(C)=N: 2.35
CC[C@H](C)[C@@H](C)OCN → CCC(C)C(C)=O.CN: 2.85
COC(N)C(C)(C)Cl → CC(C)(Cl)C=O.CN: 3.34
CC(=S)N(C)C(O)CN → CC(=S)N(C)C=O.CN: 3.67